Lowest calculated barriers found (gas phase, no zero-point energy; products apart; closed-shell steps only)

Start: C=Cc1cccc(CC(=O)O)c1
- C=Cc1cccc(C)c1.O=C=O: barrier 311 ± 2 kJ/mol; reaction energy -26 ± 2 kJ/mol  (loss of carbon dioxide)

Start: C=Cc1cccc(/C=C/C=O)c1
- C=Cc1cccc(C=C)c1.[C-]#[O+]: barrier 341 ± 9 kJ/mol; reaction energy 22 ± 2 kJ/mol  (loss of carbon monoxide)

Start: CCC(C)CC(O)(O)CC
- CCC(=O)CC(C)CC.O: barrier 190 ± 2 kJ/mol; reaction energy 23 ± 2 kJ/mol  (loss of water)
- CC/C(O)=C/C(C)CC.O: barrier 272 ± 2 kJ/mol; reaction energy 66 ± 2 kJ/mol  (loss of water)
- CC.CCC(C)CC(=O)O: barrier 334 ± 2 kJ/mol; reaction energy -15 ± 2 kJ/mol  (loss of ethane)
- CCC(=O)O.CCC(C)C: barrier 338 ± 2 kJ/mol; reaction energy -16 ± 2 kJ/mol

Start: O=Cc1cccc(/C=C\C2CCC2)c1
- O=CC1=C/C2=C/C=C/CCCC2C=C1: barrier 249 ± 3 kJ/mol; reaction energy 102 ± 2 kJ/mol  ([1,5] shift of a group)
- C=C(/C=C\c1cccc(C=O)c1)CC: barrier 342 ± 9 kJ/mol; reaction energy -27 ± 2 kJ/mol